Easiest reactions found, calculated (gas phase, no zero-point energy; relative to separate molecules; products apart, ions in contact; closed-shell steps only; from a machine-learned potential)

reaction, barrier, reaction energy (kcal/mol)
C[C@@H]1OB(CS)[C@@H](P)CN1C>>CC(OBCS)N(C)CC=P  49 ± 1  33 ± 1
C[C@@H]1OB(CS)[C@@H](P)CN1C>>CC1O[B-](CS)=CC[N+]1(C)P  51 ± 1  45 ± 1
C[C@@H]1OB(CS)[C@@H](P)CN1C>>CC1OB(CS)PCCN1C  51 ± 1  3 ± 1
C[C@@H]1OB(CS)[C@@H](P)CN1C>>C=S.C[C@@H]1OB[C@@H](P)CN1C  66 ± 1  38 ± 1
C[C@@H]1OB(CS)[C@@H](P)CN1C>>C=COB(CS)C(P)CNC  75 ± 1  23 ± 1
C[C@@H]1OB(CS)[C@@H](P)CN1C>>CC(OB(C=P)CS)N(C)C  106 ± 1  20 ± 1
NC1=C(F)CNCC1>>C=C/C(N)=C(/F)CN  69 ± 1  12 ± 1
NC1=C(F)CNCC1>>C=C(F)C(N)CC=N  75 ± 1  13 ± 1
NC1=C(F)CNCC1>>C=C(F)C(=N)CCN  78 ± 1  10 ± 1
NC1=C(F)CNCC1>>C=NCC(F)C(=C)N  81 ± 2  15 ± 1
NC1=C(F)CNCC1>>F.N=C1C=CNCC1  85 ± 1  -1 ± 1
NC1=C(F)CNCC1>>C=NC/C(F)=C(\C)N  108 ± 1  16 ± 1
C=N/C(O)=C(/O)CO>>OCC1(O)CN=C1O  36 ± 1  2 ± 1
C=N/C(O)=C(/O)CO>>C/N=C(O)\C(O)=C/O  37 ± 1  -4 ± 1
C=N/C(O)=C(/O)CO>>C=C(O)/C(O)=N\CO  48 ± 1  -7 ± 1
C=N/C(O)=C(/O)CO>>OC1=NCOCC1O  59 ± 1  -16 ± 1
C=N/C(O)=C(/O)CO>>C=NC(=O)C(=C)O.O  69 ± 1  -1 ± 1
C=N/C(O)=C(/O)CO>>C/N=C(\O)C(=O)CO  77 ± 1  -17 ± 1
C=N/C(O)=C(/O)CO>>OC1=NC[C@@H](O)[C@@H]1O  85 ± 1  -20 ± 1
C=CC(C)(OCC)C(C)=S>>C/C=C(\C)C(C)=S.CC=O  46 ± 1  -1 ± 1
C=CC(C)(OCC)C(C)=S>>C/C=C(/C)C(C)=S.CC=O  46 ± 1  3 ± 1
C=CC(C)(OCC)C(C)=S>>C=C1SCCC1(C)OCC  62 ± 1  -18 ± 1
C=CC(C)(OCC)C(C)=S>>C#C.CCO/C(C)=C(\C)S  64 ± 1  40 ± 1
C=CC(C)(OCC)C(C)=S>>C=C.C=CC(C)(O)C(C)=S  70 ± 1  17 ± 1
C=C(O)C(F)F.O=C=NN=S>>O=C(C/C(O)=N\N=S)C(F)F  12 ± 1  -23 ± 2
C=C(O)C(F)F.O=C=NN=S>>OC(C/C(O)=N\N=S)=C(F)F  30 ± 1  -8 ± 2
C=CC/N=C(/CC)PC>>CCC1=NCCCP1C  50 ± 1  -26 ± 1
C=CC/N=C(/CC)PC>>C=CCN/C(=C/C)PC  66 ± 1  3 ± 1
C=CC/N=C(/CC)PC>>C.C=C/C=N\C(=P)CC  72 ± 1  14 ± 1
OC1=C(S)CNO1>>O=C(O)C1(S)CN1  29 ± 2  -38 ± 1
CC(=O)N1C=CCC1Br>>Br.CC(=O)n1cccc1  26 ± 1  4 ± 1
CC(=O)N1C=CCC1Br>>CC(=O)[N+]1=CCC=C1.[Br-]  56 ± 1  29 ± 1
CC(=O)N1C=CCC1Br>>BrC1C=CC=N1.CC=O  78 ± 1  37 ± 1
CC(=O)N1C=CCC1Br>>BrC1CCC=N1.C=C=O  83 ± 1  37 ± 1
S=C1C[C-]2[S+]3OC123.[C-]#[N+][SiH]=C=O>>[C-]#[N+][SiH]1OC2=C(CC2=S)SC1=O  -3 ± 1  -140 ± 1
CC/N=N\C#CN>>C/C=N/N=C=CN  44 ± 1  -17 ± 1
CC/N=N\C#CN>>N[C]C1CCN=N1  48 ± 1  -12 ± 1
C#CCC(C)(N)CCC>>C=C=C.CCCC(C)=N  50 ± 1  17 ± 1
C#CCC(C)(N)CCC>>C=C(N)CCC.C=C=C  60 ± 1  21 ± 1
C#CCC(C)(N)CCC>>C=C1C[C@@](C)(N)C[C@@H]1C  78 ± 2  -30 ± 1
C#CCC(C)(N)CCC>>C.C#C/C=C(\N)CCC  98 ± 1  10 ± 1
C#CCC(C)(N)CCC>>C#CCC(C)=N.CCC  100 ± 1  17 ± 1
C#CCC(C)(N)CCC>>C.C#CCC(=N)CCC  101 ± 1  15 ± 1
C=C=C(NC)C(CO)CCC>>C=C/C(=C/CCC)NC.C=O  33 ± 1  8 ± 1
C=C=C(NC)C(CO)CCC>>CNC1=CCCCCC1CO  105 ± 1  -29 ± 1